Calculated reactions (gas phase, electronic energies; closed-shell steps only)

**CNC(N)=C(C)C**
1. C[NH2+]C([NH-])=C(C)C; Ea = 49.6 ± 0.5 kcal/mol  ([1,3] hydrogen shift)
2. C[N-]C([NH3+])=C(C)C; Ea = 53.0 ± 0.5 kcal/mol  ([1,3] hydrogen shift)
3. C/N=C(\N)C(C)C; Ea = 54.2 ± 0.5 kcal/mol  ([1,3] hydrogen shift)
4. CC1(C)NC1(C)N; Ea = 84.8 ± 2.1 kcal/mol

**CCCC(C[SiH2]N)NN**
1. CC/C=C/C[SiH2]N.NN; Ea = 75.0 ± 0.6 kcal/mol
2. CCCC(=N)C[SiH2]N.N; Ea = 75.4 ± 0.6 kcal/mol  (loss of ammonia)